Loss of ethylene, calculated barrier and reaction energy (gas phase, electronic energies; products apart; closed-shell steps only; ±0.6 kcal/mol)

(barrier, reaction energy; kcal/mol)
CCNC#CC(Br)SC | C=C.CSC(Br)C=C=N | 48.1 | 8.4
CCN(C)C(C)CCS | C=C.CNC(C)CCS | 66.8 | 20.4
C#CC(C)(CC)OCC | C#CC(C)(O)CC.C=C | 71.9 | 17.7
B/C(=C\N)CSCC | B/C(=C\N)CS.C=C | 77.4 | 26.4
C=C(C=O)NCC | C=C.C=C(N)C=O | 84.5 | 21.9
CCC(=C=O)C(=N)F | C=C.N=C(F)C=C=O | 94.8 | 26.7